Computed reactions, easiest found (electronic energies, gas phase; products apart; closed-shell steps only; machine-learned potential, ±0.5 kcal/mol)

# CB(O)OC#N
- CB(O)N=C=O: energy change -20 kcal/mol, activation energy 42 kcal/mol  ([1,3] shift of a group)
- OB1CN[C]O1: energy change 21 kcal/mol, activation energy 85 kcal/mol
- CC#N.O=BO: energy change 5 kcal/mol, activation energy 94 kcal/mol

# CCC(O)/C(N)=C(/CN)SC
- CC/C(O)=C(\[NH3+])[C-](CN)SC: energy change 52 kcal/mol, activation energy 79 kcal/mol  ([1,3] hydrogen shift)